Loss of ethylene: 6 computed examples (gas phase, no zero-point energy; products apart; closed-shell steps only; ±0.6 kcal/mol)

reaction energy in kcal/mol
C=NC1(CC)COCS1>>C/N=C1\COCS1.C=C  25.8
CCN/C=C/C(=S)N(C)SC>>C=C.CSN(C)C(=S)CC=N  26.7
CCN1CC1(C)N>>C=C.CC1(N)CN1  21.1
C=C(NCC)/C(Cl)=C/C>>C=C.C=C(N)/C(Cl)=C/C  21.2
CCNC(F)(F)C=O>>C=C.NC(F)(F)C=O  20.4
CC[Si@H](C)[C@@](N)(F)CC>>C=C.CCC(N)(F)[SiH2]C  33.6